Calculated relative energies of isomers, kJ/mol (gas phase, no zero-point energy; best shapes found; ±2 kJ/mol)

CC(C)(O)CNC=N  0
CC1(C)CNC(N)O1  5
CC1(C)CNCNO1  172
C=NOC(C)(C)CN  187
CC(C)=CNCNO  216
C=NCC(C)(C)ON  231
CC1(C)CNC[NH+]1[O-]  233

O=C1CCOCNC1=S  0
O=C1CCOCN=C1S  41
C=NC1(S)OCCC1=O  58
C=NC(=S)C(=O)CCO  73
C=NC1=C(O)CCOS1  105
C=NC(=S)C1(O)CCO1  119

CC(=O)CCOC(C)=O  0
CC(=O)OCCCC=O  27
C[C@@]12CO[C@@H](CCO1)O2  74
CC(=O)OC/C=C/CO  81
CC(=O)OC/C=C\CO  88
C=CCOCOC(C)=O  104
CC(=O)OCCC1CO1  120
C=C(O)OCCC1CO1  245

CC(=O)OCCCC#N  0
CC(=O)OC1CCC1=N  93
C=C(O)OCCCC#N  111
CC(=O)OCCC=C=N  115
CC1(O)N=C=CCCO1  212